CN(C)/C=C/S(C)(=O)=O with 10 partners: lowest computed barriers found (gas phase, electronic energies; relative to separate molecules; closed-shell steps only; from a machine-learned potential, ±0.8 kcal/mol)

barrier and reaction energy in kcal/mol
ozone → CN(C)[C@@H]1OOO[C@H]1S(C)(=O)=O   0   -48
hydrogen cyanide → CN(C)C(C#N)C=S(C)(=O)O   45   25
phosphine → CN(C)C(P)CS(C)(=O)=O   42   -15
methanol → COC(C=S(C)(=O)O)N(C)C   33   29
vinyl alcohol → CN(C)C1C=S(C)(=O)OC(O)C1   44   20
imidazole → CN(C)CC=S(C)(=O)Oc1c[nH]cn1   101   37
silane → CN(C)/C=C/[SH](C)(=O)O[SiH3]   44   33
water → CN(C)C(O)C=S(C)(=O)O   43   36
ammonia → CN(C)C(N)C=S(C)(=O)O   37   35
phosphaethene → CPOS(C)(=O)=C=CN(C)C   39   18